Calculated reactions (gas phase, electronic energies; products apart; ±3 kJ/mol)

CC[C@:1]1([Cl:2])[C@H](Cl)CC[CH2:3]1>>CC[C:1]1=[CH:3]CCC1Cl.[ClH:2]
broken C1-Cl2, C3-H4; formed Cl2-H4
Ea = 197 kJ/mol, ΔE = +72 kJ/mol

C[CH2:1][C@@:2]1([Cl:3])CCC[C@H]1Cl>>C/[CH:1]=[C:2]1\CCCC1Cl.[ClH:3]
broken C1-H4, C2-Cl3; formed Cl3-H4
Ea = 205 kJ/mol, ΔE = +81 kJ/mol

CC[C@@:1]1([Cl:2])CCC[C@H:3]1Cl>>CC[C:1]1=[C:3](Cl)CCC1.[ClH:2]
broken C1-Cl2, C3-H4; formed Cl2-H4
Ea = 207 kJ/mol, ΔE = +75 kJ/mol

CC[C@@]1(Cl)CC[CH2:1][C@H:2]1[Cl:3]>>CCC1(Cl)CC[CH:1]=[CH:2]1.[ClH:3]
broken C1-H4, C2-Cl3; formed Cl3-H4
Ea = 220 kJ/mol, ΔE = +75 kJ/mol

CC[C@@:1]1([Cl:2])CC[CH2:3][C@H]1Cl>>CC[C@:1]12CC[C@H:3]1[C@H]2Cl.[ClH:2]
broken C1-Cl2, C3-H4; formed C1-C3, Cl2-H4
Ea = 313 kJ/mol, ΔE = +204 kJ/mol